Calculated reactions (gas phase, electronic energies; reactants and products apart; from a machine-learned potential)

Cc1[pH:1]nc[c:2]1Cl.SC1([N:4]=[CH2:3])NO1 → CC1=[P:1]N=C[C@:2]1(Cl)[N:4]([C@@]1(S)NO1)[CH3:3] (addition): broken P1–H5; formed C2–N4, H5–C3; reaction energy -0.39 ± 0.04 eV, activation energy 1.39 ± 0.04 eV

O[C@@H]1C[C@H:1]([SH:2])[NH:3]1 → OC(C[CH:1]=[S:2])[NH2:3] (rearrangement): broken C1–N3, S2–H4; formed N3–H4; reaction energy -0.28 ± 0.02 eV, activation energy 1.50 ± 0.02 eV

O[C@@H]1C[C@H:1]([SH:2])[NH:3]1 → OC1C[CH:1]=[N:3]1.[SH2:2] (loss of hydrogen sulfide): broken C1–S2, N3–H4; formed S2–H4; reaction energy 0.97 ± 0.02 eV, activation energy 2.18 ± 0.02 eV

S[C@H]1C[C@@H:2]([OH:1])[NH:3]1 → SC1C[CH:2]=[N:3]1.[OH2:1] (loss of water): broken O1–C2, N3–H4; formed O1–H4; reaction energy 0.77 ± 0.02 eV, activation energy 2.76 ± 0.02 eV

S[C@@H]1N[C@H:2]([OH:1])[CH2:3]1 → SC1N[CH:2]=[CH:3]1.[OH2:1] (loss of water): broken O1–C2, C3–H4; formed O1–H4; reaction energy 1.11 ± 0.02 eV, activation energy 2.95 ± 0.02 eV

C=C/C(=C1/[S:2][CH:3]1C=C)[OH:1] → C=CC(/C([SH:2])=[CH:3]/C=C)=[O:1] (rearrangement): broken O1–H4, S2–C3; formed S2–H4; reaction energy -0.77 ± 0.03 eV, activation energy 0.76 ± 0.09 eV

O=N[SiH2][C:2]#CC1=C([NH2:1])C1 → O=N[SiH2][CH:2]=C=C1CC1=[NH:1] ([1,5] hydrogen shift): broken N1–H3; formed C2–H3; reaction energy 0.20 ± 0.09 eV, activation energy 1.96 ± 0.09 eV

NC1=C(C#C[SiH2:1]N=[O:2])C1 → NC1=C(C#C/[SiH:1]=N\[OH:2])C1 ([1,3] hydrogen shift): broken Si1–H3; formed O2–H3; reaction energy -0.02 ± 0.09 eV, activation energy 2.51 ± 0.09 eV

O=N[SiH2]C#CC1=[C:2]([NH2:1])[CH2:3]1 → O=N[SiH2]C#CC([CH:2]=[NH:1])=[CH2:3] (rearrangement): broken N1–H4, C2–C3; formed C2–H4; reaction energy -1.19 ± 0.09 eV, activation energy 3.19 ± 0.09 eV

O=N[SiH2]C#C[C:3]1=[C:2]([NH2:1])C1 → O=N[SiH2]C#C[C@:3]12C[C@H:2]1[NH:1]2 (rearrangement): broken N1–H4; formed N1–C3, C2–H4; reaction energy 0.73 ± 0.09 eV, activation energy 3.21 ± 0.09 eV

O=N[SiH2]C#CC1=[C:2]([NH2:1])[CH2:3]1 → O=N[SiH2]C#CC(=[C:2]=[NH:1])[CH3:3] (rearrangement): broken N1–H4, C2–C3; formed C3–H4; reaction energy -0.96 ± 0.09 eV, activation energy 3.30 ± 0.09 eV

NC1=C(C#[C:1][SiH2]N=O)[CH2:2]1 → NC1=[CH:2]C1=C=[CH:1][SiH2]N=O ([1,5] hydrogen shift): broken C2–H3; formed C1–H3; reaction energy 0.53 ± 0.09 eV, activation energy 3.45 ± 0.09 eV